[R]CC(=O)Cl with acetaldehyde enolate (hydrogen transfer between molecules): computed barriers for 10 substituents R (gas phase, electronic energies; relative to the pair in contact; products in contact; lowest routes found; machine-learned potential, ±0.7 kcal/mol)

R = fluoromethyl: C=C[O-].O=C(Cl)CCF → C=CO.[O-]/C(Cl)=C\CF

| R | barrier relative to R = H (kcal/mol) | reaction energy (kcal/mol) |
|---|---|---|
| 4-pyridyl | -1.9 | -20.6 |
| 4-cyanophenyl | -1.5 | -18.7 |
| 4-chlorophenyl | -1.3 | -15.6 |
| chloro | -0.6 | -8.2 |
| cyanomethyl | -0.5 | -6.9 |
| H | 0.0 | -5.5 |
| acetoxy | 0.1 | -6.4 |
| dimethylamino | 0.9 | -4.9 |
| fluoromethyl | 4.2 | -6.2 |
| hydroxymethyl | 7.3 | 2.6 |
(R = H: 2.8 kcal/mol)